Calculated reaction path (electronic energies, gas phase; ±0.5 kcal/mol)

C/N=C(\Cl)C#N → C=N[C]C#N.Cl (loss of hydrogen chloride)

Reactant (Å):
C -1.324 0.615 -0.452
N -0.522 -0.342 0.277
C 0.731 -0.349 0.213
Cl 1.748 0.733 -0.720
C 1.498 -1.318 0.954
N 2.138 -2.085 1.538
H -0.738 1.312 -1.048
H -1.927 1.159 0.271
H -2.003 0.057 -1.092

Transition state (Å), 58 kcal/mol above it:
C -1.163 0.711 -0.538
N -0.562 -0.265 0.217
C 0.311 -0.882 0.667
Cl 1.501 1.509 -1.332
C 1.152 -1.743 1.317
N 1.880 -2.467 1.862
H -0.065 1.220 -1.010
H -1.689 1.422 0.089
H -1.767 0.277 -1.327

Product (Å), at +39 kcal/mol:
C -1.611 0.484 -0.321
N -0.564 -0.100 0.086
C 0.556 -0.530 0.362
Cl 1.871 1.804 -1.592
C 0.750 -1.628 1.236
N 1.040 -2.512 1.930
H 1.649 0.814 -0.785
H -2.001 1.315 0.248
H -2.093 0.133 -1.220

Bond lengths, start to saddle to product (Å; atoms in order): C1–H7 1.09, 1.30, 3.31; C3–Cl4 1.75, 3.34, 3.32; Cl4–H7 2.57, 1.62, 1.30